Computed barriers for different R in [R]C=CO with hydroxylamine (addition) (gas phase, electronic energies; relative to separate molecules; closed-shell steps only; lowest routes found; from a machine-learned potential, ±0.6 kcal/mol)

R = chloro: NO.O/C=C/Cl → NOC(O)CCl

barrier, kcal/mol
C=CO.NO → CC(O)ON: 44.9
CC(C)(C)/C=C/O.NO → CC(C)(C)CC(O)ON: 46.4
NO.O/C=C/Cl → NOC(O)CCl: 46.6
NO.O/C=C/CCO → NOC(O)CCCO: 46.7
NO.O/C=C/c1ccco1 → NOC(O)Cc1ccco1: 49.0
NO.O=C(O)C/C=C/O → NOC(O)CCC(=O)O: 49.3
CC(=O)N/C=C/O.NO → CC(=O)NCC(O)ON: 49.4
CC(C)/C=C/O.NO → CC(C)CC(O)ON: 49.7